Computed reactions and their energies (gas phase, electronic energies; ±3 kJ/mol)

reaction, reaction energy (kJ/mol)
O=C=C1CCC1(P)CCl>>O=C[C@@]12CC[C@]1(CCl)P2,-39
O=C=C1CCC1(P)CCl>>OC#CCCC(=P)CCl,98
O=C=C1CCC1(P)CCl>>OC#CCC/C(P)=C/Cl,98
O=C=C1CCC1(P)CCl>>O=C=C1CCC(CCl)=[PH2]1,51